Addition, calculated (gas phase, electronic energies; relative to separate molecules; closed-shell steps only)

reaction energy, barrier in kJ/mol
- C=CN(C)C.COC[Si](C)(C)Cl → COC[Si](C)(Cl)CC[CH-][NH+](C)C: 170 ± 4, 280 ± 4
- C=C(O)C(N)Cl.C=CC(=N)SC → CSC(=N)C(C)C/C(O)=C(/N)Cl: -110 ± 4, 136 ± 4
- C#N.CN(C)C[Si](C)(C)Cl → [CH2-][N+](C)(C=N)C[Si](C)(C)Cl: 208 ± 3, 214 ± 3
- CCC[Si](C)(C)Cl.c1c[nH]cn1 → C[C@@H](C[Si](C)(C)Cl)[C@@H]1CNC=N1: -12 ± 4, 456 ± 4
- CC[B-]#[O+].[C-]#[O+] → CC([B-]#[O+])[C]O: 220 ± 2, 463 ± 2
- CS.C[Si](C)(Cl)Cc1ccco1 → C[Si](C)(Cl)C[C@@H]1C=C[C@@H](CS)O1: -9 ± 4, 273 ± 4